Calculated reactions, lowest barriers found (gas phase, electronic energies; products apart; closed-shell steps only; from a machine-learned potential)

**C=C=C1C/C1=C(/C)S**

| product | reaction energy (kcal/mol) | barrier (kcal/mol) | kind |
|---|---|---|---|
| C=C=C=C(C)C(C)=S | -24.4 ± 0.6 | 33.0 ± 2.1 |  |
| C.C=C=C1CC1=C=S | 23.1 ± 0.6 | 77.1 ± 0.6 | loss of methane |

**C/C=C1\NCCC1(C)C(C)=N**

| product | reaction energy (kcal/mol) | barrier (kcal/mol) | kind |
|---|---|---|---|
| C=C(N)C1(C)CCN/C1=C\C | 4.3 ± 0.8 | 68.6 ± 0.8 | [1,3] hydrogen shift |
| CC(=N)[C@]1(C)CCN2[C@@H]1[C@H]2C | 17.9 ± 0.8 | 77.8 ± 0.8 |  |
| CCC1=[NH+][CH-]CC1(C)C(C)=N | 34.2 ± 0.8 | 82.6 ± 0.8 | [1,4] hydrogen shift |
| C=N/C(=C\C)C(C)(C)C(C)=N | 17.2 ± 0.8 | 110.8 ± 0.8 |  |

**C[C@H]1OCC[C@]1(C)C(=O)O**

| product | reaction energy (kcal/mol) | barrier (kcal/mol) | kind |
|---|---|---|---|
| CC1=C(C)OCC1.O=CO | 22.8 ± 0.4 | 73.5 ± 0.4 | loss of formic acid |
| C=C[C@](C)(C(=O)O)[C@@H](C)O | 10.3 ± 0.4 | 85.2 ± 0.4 |  |
| CCC(C)(CC=O)C(=O)O | 1.1 ± 0.4 | 89.3 ± 2.0 |  |
| C=COCCC(C)C(=O)O | 16.9 ± 0.4 | 90.7 ± 2.0 |  |
| CC1(C)OCCC1C(=O)O | -2.3 ± 0.4 | 119.1 ± 0.5 |  |

**COCC(C)(N)S**

| product | reaction energy (kcal/mol) | barrier (kcal/mol) | kind |
|---|---|---|---|
| COCC(C)([NH3+])[S-] | 17.4 ± 0.5 | 29.3 ± 0.5 | [1,3] hydrogen shift |
| COCC(C)=N.S | 15.2 ± 0.5 | 41.0 ± 0.5 | loss of hydrogen sulfide |
| COCC(N)CS | 3.3 ± 0.5 | 74.9 ± 0.5 |  |
| CSC(C)(N)CO | -10.9 ± 0.5 | 76.0 ± 0.5 |  |
| C=C(S)COC.N | 17.5 ± 0.5 | 79.1 ± 0.5 | loss of ammonia |